Calculated barriers for different R in [R]C1=CC(=O)C=CC1=O with ozone ([3+2] cycloaddition) (gas phase, no zero-point energy; relative to separate molecules; lowest routes found; from a machine-learned potential)

R = allyl: C=CCC1=CC(=O)C=CC1=O.O=[O+][O-] → C=CC[C@@]12OOO[C@@H]1C(=O)C=CC2=O

barrier, reaction energy (kJ/mol)
- allyl  19 ± 2  -183 ± 3
- isopropyl  27 ± 2  -174 ± 3
- chloro  28 ± 4  -176 ± 4
- difluoromethyl  35 ± 4  -180 ± 4
- phenyl  21 ± 3  -176 ± 3
- hydroxymethyl  25 ± 2  -181 ± 2
- methylsulfonyl  19 ± 4  -183 ± 4